Loss of acetaldehyde, calculated (electronic energies, gas phase; closed-shell steps only)

(barrier; kJ/mol)
- CC(=O)N/C=C\C=C/C=O → CC=O.N=CC=C=CC=O: 367 ± 3
- COC(=O)OC(C)S → CC=O.COC(=O)S: 250 ± 2
- C=C=C(SC(C)O)C(C)C → C=CC(=S)C(C)C.CC=O: 135 ± 3
- C=C=C(OC=C)C(C)OC → C=C=C=C(C)OC.CC=O: 244 ± 9
- CC(=O)C(C)CBr → C=CCBr.CC=O: 372 ± 2
- C/C=C(/Cl)CC(C)O → C=C(Cl)CC.CC=O: 195 ± 2
- CC[C@@](O)(F)/C=N/[C@@H](C)O → CC=O.CCC(O)(F)C=N: 341 ± 3
- C=C=C(SC(C)O)C(C)C → C=C=C(S)C(C)C.CC=O: 201 ± 3
- C=COC(C)C(O)O → C=CC(O)O.CC=O: 192 ± 1
- CC(O)P(C)C1CC1 → CC=O.CPC1CC1: 328 ± 2